Computed reactions and their energies (gas phase, no zero-point energy; relative to separate molecules; ±4 kJ/mol)

From C#CSCPO.OCC(O)CBr
1. C=C(OCC(O)CBr)SCPO; ΔE -131 kJ/mol  (addition)
2. C=C(OC(CO)CBr)SCPO; ΔE -134 kJ/mol  (addition)